Lowest calculated barriers found (gas phase, electronic energies; products apart; closed-shell steps only)

Start: CC(C)C[SiH2]CN
→ CC(C)C[SiH-]C[NH3+]: activation energy 59 ± 1 kcal/mol, energy change 52 ± 1 kcal/mol  ([1,3] hydrogen shift)
→ CC(C)C[SiH](C)N: activation energy 72 ± 1 kcal/mol, energy change -36 ± 1 kcal/mol
→ CC(C)CC[SiH2]N: activation energy 77 ± 1 kcal/mol, energy change -25 ± 1 kcal/mol
→ C1N[SiH2]1.CC(C)C: activation energy 84 ± 1 kcal/mol, energy change 28 ± 1 kcal/mol

---

Start: CC1(CO)C=C(CN)CO1
→ C=O.CC1=CC(CN)CO1: activation energy 52 ± 1 kcal/mol, energy change 19 ± 1 kcal/mol  (loss of formaldehyde)
→ CC(/C=C(/CN)CO)=C\O: activation energy 70 ± 1 kcal/mol, energy change 11 ± 1 kcal/mol
→ C=C(/C=C(/CN)CO)CO: activation energy 70 ± 1 kcal/mol, energy change 11 ± 1 kcal/mol
→ C=O.CC1C=C(CN)CO1: activation energy 94 ± 1 kcal/mol, energy change 24 ± 1 kcal/mol  (loss of formaldehyde)

---

Start: COCCC1(C)CO1
→ COCCC(C)C=O: activation energy 58 ± 2 kcal/mol, energy change -19 ± 1 kcal/mol
→ C=C(CO)CCOC: activation energy 61 ± 1 kcal/mol, energy change -6 ± 1 kcal/mol
→ COC/C=C(\C)CO: activation energy 62 ± 1 kcal/mol, energy change -7 ± 1 kcal/mol
→ COC/C=C(/C)CO: activation energy 63 ± 1 kcal/mol, energy change -6 ± 1 kcal/mol
→ COCC1(C)COC1: activation energy 96 ± 1 kcal/mol, energy change 2 ± 1 kcal/mol

---

Start: O=C(F)C(=S)CO
→ F.O=C1OCC1=S: activation energy 47 ± 1 kcal/mol, energy change 16 ± 1 kcal/mol  (loss of hydrogen fluoride)
→ O=C/C(S)=C(\O)F: activation energy 52 ± 1 kcal/mol, energy change -1 ± 1 kcal/mol
→ OC1(F)OCC1=S: activation energy 58 ± 1 kcal/mol, energy change 18 ± 1 kcal/mol
→ O=C(F)/C(S)=C\O: activation energy 59 ± 2 kcal/mol, energy change -10 ± 1 kcal/mol  ([1,3] hydrogen shift)
→ C=O.OC(F)=C=S: activation energy 61 ± 1 kcal/mol, energy change 58 ± 1 kcal/mol  (loss of formaldehyde)
→ C=C(SO)C(=O)F: activation energy 63 ± 1 kcal/mol, energy change 5 ± 1 kcal/mol  ([1,3] shift of a group)

---

Start: C/C(=N\N(C)C)C(C)C
→ CC(C)=C(C)NN(C)C: activation energy 66 ± 1 kcal/mol, energy change 9 ± 1 kcal/mol  ([1,3] hydrogen shift)
→ C.C=C(/N=N/C)C(C)C: activation energy 73 ± 1 kcal/mol, energy change 14 ± 1 kcal/mol  (loss of methane)
→ C/C=N\N(C)C.C=CC: activation energy 97 ± 2 kcal/mol, energy change 29 ± 1 kcal/mol  (loss of propene)

---

Start: CC[C@](N)(Cl)[C@@H](Br)C(=O)O
→ CCC(=N)C(Br)C(=O)O.Cl: activation energy 21 ± 1 kcal/mol, energy change 17 ± 1 kcal/mol  (loss of hydrogen chloride)
→ CCC(N)(Cl)CBr.O=C=O: activation energy 60 ± 1 kcal/mol, energy change -9 ± 1 kcal/mol  (loss of carbon dioxide)
→ CC[C@@]1(Cl)NC(=O)[C@@H]1Br.O: activation energy 65 ± 1 kcal/mol, energy change 23 ± 1 kcal/mol  (loss of water)
→ CCC(N)(Cl)C(Br)=C=O.O: activation energy 83 ± 1 kcal/mol, energy change 38 ± 1 kcal/mol  (loss of water)
→ C[C@H]1C(O)(O)[C@H](Br)[C@@]1(N)Cl: activation energy 96 ± 1 kcal/mol, energy change 19 ± 1 kcal/mol